Calculated start, saddle point and product (gas phase, electronic energies; ±0.6 kcal/mol)

C[S-].S=C=NCC1CC1 → CS/C([S-])=N\CC1CC1 (addition)

Start (Å)
C 0.2 -0.5 -1.0
N -1.0 -0.1 -1.7
C -1.8 0.5 -2.2
S -3.0 1.2 -3.0
C 1.2 0.6 -0.9
C 1.1 1.5 0.3
C 2.2 0.6 0.2
H 0.7 -1.3 -1.6
H 0.0 -0.9 -0.0
H 1.5 1.1 -1.8
H 0.3 1.3 1.0
H 1.3 2.6 0.1
H 3.2 1.0 -0.0
H 2.2 -0.3 0.8
C -1.8 -1.5 1.9
S -0.0 -1.4 2.3
H -2.3 -2.5 2.2
H -2.0 -1.4 0.9
H -2.4 -0.7 2.5

Saddle point (Å), 4.8 kcal/mol above the start
C 0.8 -0.6 -1.1
N -0.3 -0.0 -1.8
C -1.5 0.2 -1.5
S -3.0 0.6 -1.7
C 1.8 0.5 -0.8
C 1.6 1.4 0.4
C 2.6 0.3 0.5
H 1.3 -1.3 -1.8
H 0.4 -1.1 -0.2
H 2.3 0.9 -1.6
H 0.7 1.2 1.0
H 1.9 2.4 0.3
H 3.7 0.6 0.5
H 2.4 -0.6 1.1
C -3.2 -1.0 1.3
S -1.4 -0.7 1.2
H -3.4 -1.8 2.0
H -3.6 -1.2 0.3
H -3.7 -0.1 1.7

Product (Å), -8.4 kcal/mol from the start
C 0.9 -0.6 -0.9
N -0.3 -0.0 -1.6
C -1.5 -0.1 -1.1
S -2.9 0.5 -1.9
C 1.8 0.5 -0.6
C 1.6 1.3 0.7
C 2.8 0.3 0.6
H 1.3 -1.3 -1.5
H 0.6 -1.1 0.0
H 2.2 1.1 -1.4
H 0.8 1.0 1.3
H 1.9 2.4 0.7
H 3.8 0.7 0.5
H 2.7 -0.6 1.1
C -3.4 -0.9 0.8
S -1.7 -1.0 0.5
H -3.6 -1.5 1.8
H -4.0 -1.3 0.0
H -3.7 0.1 1.0

Changing bonds at start, saddle and product (Å; atoms numbered as listed): C3–S16 5.25, 2.81, 1.86